Calculated reactions, lowest barriers found (electronic energies, gas phase; reactants and products apart; closed-shell steps only; machine-learned potential, ±3 kJ/mol)

**CPC(=O)CF.C[C@]1(Cl)C[C@@H]1O**

| product | barrier (kJ/mol) | reaction energy (kJ/mol) |
|---|---|---|
| CP[C@@](O)(CF)O[C@H]1C[C@]1(C)Cl | 144 | -26 |


**NNCOCS.O=CC(F)(F)Cl**

| product | barrier (kJ/mol) | reaction energy (kJ/mol) |
|---|---|---|
| NN(COCS)C(O)C(F)(F)Cl | 89 | -78 |


**C#CSC(C)(C)/N=C/C**

| product | barrier (kJ/mol) | reaction energy (kJ/mol) |
|---|---|---|
| CC(C)=NC(C)C=C=S | 89 | -59 |
| C=C(C)/N=C/C.C=C=S | 164 | 39 |
| C#CSC(C)(C)NC=C | 287 | 25 |


**O=C1CCCC[C@H]2O[C@@H](O)[C@H]12**

| product | barrier (kJ/mol) | reaction energy (kJ/mol) |
|---|---|---|
| O=C[C@@H]1C(=O)CCCC[C@H]1O | 181 | -47 |


**C/C=N/C=C(\C)Cl**

| product | barrier (kJ/mol) | reaction energy (kJ/mol) |
|---|---|---|
| C[C@H]1N=C[C@]1(C)Cl | 172 | 38 |
| C=C=C/N=C/C.Cl | 316 | 149 |
| C[C@H]1C[C@@H](Cl)C=N1 | 338 | -53 |


**BC/C(O)=C(\CC)N=O**

| product | barrier (kJ/mol) | reaction energy (kJ/mol) |
|---|---|---|
| B/C=C(O)/C(CC)=[NH+]/[O-] | 253 | -51 |
| CC/C(=N\O)C1(O)BC1 | 352 | 47 |
| CC[C@H](N=O)[C@@]1(O)BC1 | 384 | 126 |